Calculated relative energies of isomers, kcal/mol (electronic energies, gas phase; best shapes found; ±0.6 kcal/mol)

| isomer | energy |
|---|---|
| CC(C)C(S)C=O | 0.0 |
| CC(C)O/C=C/S | 15.2 |
| C[C@H]1C[C@@H](CS)O1 | 15.6 |
| CC(C)OCC=S | 18.8 |

| isomer | energy |
|---|---|
| O=C=CC(F)CC=O | 0.0 |
| O=C=CCC(F)C=O | 1.8 |
| O=C1[C@H]2C[C@H](F)[C@@H]1O2 | 12.8 |

| isomer | energy |
|---|---|
| CC/C=C\NP(C)N | 0.0 |
| CCC(C=N)P(C)N | 5.5 |
| CP(N)[C@H]1CC[C@@H]1N | 15.0 |

| isomer | energy |
|---|---|
| N=C(CO)C(N)CS | 0.0 |
| N=C(CS)C(N)CO | 1.0 |
| N/C(CO)=C(/N)CS | 2.7 |

| isomer | energy |
|---|---|
| C1=CC(c2cccs2)CCC1 | 0.0 |
| S=CCC#CC1C=CCCC1 | 52.4 |
| C1=C[C@H]2C[C@@H](C1)[C@@H]1C=C[C@@H]2S1 | 130.3 |

| isomer | energy |
|---|---|
| CC1(C)CC(P)CNC1(C)C | 0.0 |
| C=C(P)CC(C)(C)C(C)(C)N | 17.4 |
| C=C(C)C(C)(C)CC(P)CN | 19.0 |
| C=C(C)C(C)(C)NCC(C)P | 20.8 |
| CC(C)(C)C(C)(C)NCC=P | 22.7 |

| isomer | energy |
|---|---|
| NC(=O)CS(=O)(=O)Cl | 0.0 |
| N/C(O)=C\S(=O)(=O)Cl | 13.6 |
| N=C(O)CS(=O)(=O)Cl | 13.7 |
| NC(=O)C=S(=O)(O)Cl | 40.2 |
| O=C1CS(=O)(O)(Cl)N1 | 52.2 |

| isomer | energy |
|---|---|
| B/C(C)=N/[C@H]1CSC[C@H]1C | 0.0 |
| B/C(C)=N/C1CCCSC1 | 3.1 |
| C=C/C=C/[S+](C)[BH2-]C(C)=N | 6.8 |
| B/C(C)=N/C(=C/C)CSC | 15.6 |
| B/C(C)=N/C(C=C)CSC | 21.9 |
| BC(=C)N1[C@H](C)[C@H]1CSC | 26.8 |

| isomer | energy |
|---|---|
| C=NC=C=C(O)C#N | 0.0 |
| C#[N+][CH-]/C=C(\O)C#N | 2.5 |
| C=NC#CC(=O)C=N | 6.4 |

| isomer | energy |
|---|---|
| CS[C@H]1CCC=C[C@@H]1N | 0.0 |
| CS[C@H]1CCC[C@@H]2N[C@@H]21 | 11.2 |
| CS/C=C\CC/C=C/N | 18.1 |